Calculated relative energies of isomers, kcal/mol (electronic energies, gas phase; best shapes found)

C=C1CCCC(C(=S)Cl)C1 < Cl[C@H]1SCC2=CCC[C@H]1C2 < C=C(C)CC/C=C/C(=S)Cl < C=C1CCC/C=C(\Cl)SC1 < S[C@]1(Cl)C=C2CCC[C@@H]1C2
0.0, 3.3 ± 0.7, 17.5 ± 0.7, 22.9 ± 0.7, 24.7 ± 0.7

CCSC/C(CSC)=N\C < CCN(C)C1(CSC)CS1 < CCN(C)/C(=C/S)CSC < CC[NH+](C)/C(=C/SC)C[S-] < CC[NH+](C)C1(CSC)[CH-]S1
0.0, 6.1 ± 0.7, 9.0 ± 0.7, 41.1 ± 0.7, 63.4 ± 0.7

C=NC([SiH3])(Cl)CCCl < [SiH3]C1(Cl)CCN1CCl < [SiH2-]C1(Cl)CC[NH+]1CCl
0.0, 6.8 ± 0.6, 55.2 ± 0.6

C#CC/C(C)=C(/C)CC < C#CCC(C)C(=C)CC < C#CCC(C)C1(C)CC1 < C=C1CC1(C)C1(C)CC1
0.0, 0.5 ± 0.4, 5.2 ± 0.4, 8.2 ± 0.4

CC(C)/N=C/C=S < CC(C)/N=C\C=S < CC(C)N1C=CS1
0.0, 5.0 ± 0.5, 18.3 ± 0.5

COC(C)CCO < COCCCCO < CCCOCOC
0.0, 0.8 ± 0.3, 5.2 ± 0.3